Retro-[4+2] cycloaddition, calculated (gas phase, no zero-point energy; products apart; closed-shell steps only)

(reaction energy, barrier; kcal/mol)
C=C1OC(C)=C=C(C)O1 | C=C=O.CC#CC(C)=O | -14.1 ± 0.4 | 17.9 ± 0.4
C[C@H]1CN2N[C@@H]1C(O)=C2Br | C=CC.Oc1c[nH]nc1Br | -8.2 ± 0.7 | 28.8 ± 0.7
NOC1=NCNCO1 | C=N.C=NC(=O)ON | 22.9 ± 0.6 | 29.8 ± 0.6
NCC1C=C=C(N)CO1 | C#CC(=C)N.NCC=O | 4.0 ± 0.6 | 37.1 ± 0.6
NCC1C=C=C(N)CO1 | C=O.NC#C/C=C\CN | 13.3 ± 0.6 | 37.2 ± 0.7
C[C@]1(N)N=C(O)C[C@@H](S)O1 | C=C(O)/N=C(\C)N.O=CS | 24.7 ± 0.7 | 50.3 ± 0.7
O=C1CSC(Cl)C(O)=N1 | C=S.O=C=N/C(O)=C\Cl | 40.7 ± 0.7 | 51.8 ± 0.6
O=C1CSC(Cl)C(O)=N1 | C=S.O=C=N/C(O)=C/Cl | 38.1 ± 0.7 | 51.8 ± 0.7
N=CNC1=CCC(Cl)(Cl)SC1 | C=CC(=C)NC=N.S=C(Cl)Cl | 38.4 ± 0.8 | 52.4 ± 0.8
CC1=C(C)C(F)CCN1 | C=C.CC(=N)/C(C)=C/F | 39.1 ± 0.6 | 63.9 ± 0.7
CC1=CC(Cl)CC(=S)S1 | C=C=S.CC(=S)/C=C\Cl | 52.7 ± 0.6 | 76.2 ± 0.7
C=C1CCN=C([SiH3])C1 | C=C=C.C=NC(=C)[SiH3] | 57.0 ± 0.6 | 79.5 ± 0.6